Easiest reactions found, calculated (gas phase, no zero-point energy; products apart)

reaction, barrier, reaction energy (kJ/mol)
OCSCC#CC1CC1>>C=O.SCC#CC1CC1  222 ± 3  80 ± 3
OCSCC#CC1CC1>>C(=C1/CSCO1)/C1CC1  261 ± 3  -98 ± 3
OCSCC#CC1CC1>>OCSCC1=C=CCC1  292 ± 9  102 ± 9
OCSCC#CC1CC1>>C1=C(C2CC2)OCSC1  308 ± 3  -119 ± 3
OCSCC#CC1CC1>>CCC=C=C=CSCO  326 ± 3  -5 ± 3
CNC(CNP)PC(=O)O>>CNC1CN(P)C(=O)P1.O  187 ± 3  4 ± 3
CNC(CNP)PC(=O)O>>CNC(P)CNP.O=C=O  216 ± 3  -17 ± 3
CNC(CNP)PC(=O)O>>CNC(CNP)P=C(O)O  235 ± 3  77 ± 3
CNC(CNP)PC(=O)O>>CNC(CNP)P=C=O.O  265 ± 3  94 ± 3
CNC(CNP)PC(=O)O>>C/N=C\PC(=O)O.CNP  437 ± 3  87 ± 3
CCS[C@@H]1NCC[C@@H]1C>>CC1C=NCC1.CCS  189 ± 3  60 ± 3
CCS[C@@H]1NCC[C@@H]1C>>CC1=CNCC1.CCS  323 ± 3  81 ± 3
CCS[C@@H]1NCC[C@@H]1C>>CCS[C@@H]1[NH2+]C[CH-][C@@H]1C  339 ± 3  307 ± 3
CCS[C@@H]1NCC[C@@H]1C>>CCCC/N=C/SCC  442 ± 3  29 ± 3
CCS[C@@H]1NCC[C@@H]1C>>C=NC(SCC)C(C)C  468 ± 3  52 ± 3
O=C1C2=N[C@@H]2[C@H]1Cl>>N#C/C=C\C(=O)Cl  35 ± 2  -355 ± 2
O=C1C2=N[C@@H]2[C@H]1Cl>>N#C/C=C/Cl.[C-]#[O+]  39 ± 2  -320 ± 2
O=C1C2=N[C@@H]2[C@H]1Cl>>[O-]C1=C=[N+]=CC1Cl  43 ± 9  -14 ± 9
O=C1C2=N[C@@H]2[C@H]1Cl>>[C-]#[N+][C@H]1C(=O)[C@@H]1Cl  57 ± 2  -106 ± 2
O=C1C2=N[C@@H]2[C@H]1Cl>>[O-]C1=C(Cl)C2[NH+]=C12  121 ± 2  26 ± 2